Calculated relative energies of isomers, kJ/mol (gas phase, no zero-point energy; best shapes found; from a machine-learned potential)

isomer,energy
CN(C)C(=O)CC(N)=O,0
CN(C)C(=O)CC(=N)O,60 ± 3
C/N=C(\CC(N)=O)OC,80 ± 3
CN(C)/C(O)=C/C(N)=O,85 ± 3
CN(C)C(=O)/C=C(\[NH3+])[O-],103 ± 3

---

isomer,energy
COC(C)NC=O,0
C[C@H]1N[C@H](O)CO1,23 ± 2
COC(C)/N=C/O,53 ± 2

---

isomer,energy
CN(CCCl)C(=O)CS(C)(=O)=O,0
CN(CCCl)/C(O)=C/S(C)(=O)=O,49 ± 4
CN(CCCl)/C(O)=C\S(C)(=O)=O,101 ± 4
CN(CCCl)C(=O)C=S(C)(=O)O,163 ± 4
C=S(=O)(O)CC(=O)N(C)CCCl,180 ± 4

---

isomer,energy
O=S1(=O)CCC=C1O,0
O=S1(=O)[C@H]2CC[C@]21O,157 ± 2
O=S1(O)=CCC=C1O,188 ± 2
O=S1(O)=C(O)C=CC1,218 ± 2

---

isomer,energy
CC/C(N)=C(/S)CC,0
CCC(=N)C(S)CC,2 ± 2
CCC(S)C1(N)CC1,57 ± 2
CCC(=[NH2+])C([S-])CC,63 ± 2

---

isomer,energy
CN(C)C(=O)Cc1ccco1,0
CN(C)C(=O)/C=C1\C=CCO1,42 ± 3
CN(C)C(=O)C=C=C/C=C\O,133 ± 3
CN(C)[C@H]1C=C2OC=C[C@@H]2O1,201 ± 3

---

isomer,energy
CCNC1CCNC1=O,0
CCNC1=C(O)NCC1,101 ± 3
CCNC1=C([O-])[NH2+]CC1,175 ± 3
CCNC1=C(O)[NH2+]C[CH-]1,307 ± 3

---

isomer,energy
CC1C[SiH2]P(C)C1,0
C=CC[SiH2]P(C)C,75 ± 2
C=P[SiH2]CC(C)C,96 ± 2

---

isomer,energy
CSCC(=O)N(C)CS(C)(=O)=O,0
C=S1(=O)CN(C)C(O)(CSC)O1,248 ± 4
CSCC1(O)OS(C)(=O)=CN1C,272 ± 4

---

isomer,energy
N=C1CCC1=O,0
CCC1=NC1=O,55 ± 2
O=CN=C1CC1,78 ± 2
O=C1NC12CC2,134 ± 2
N=C1OC12CC2,155 ± 2
OC1=NC12CC2,178 ± 2
O=[C-][NH+]=C1CC1,281 ± 9